Loss of methanol, calculated barrier (gas phase, electronic energies; closed-shell steps only; from a machine-learned potential)

(barrier; kJ/mol)
- C=C(CCC)OC → C=C=CCC.CO: 363 ± 1
- COC(=C=CF)CCN → CO.NCC=C=C=CF: 351 ± 3
- CON/C(O)=C\O → CO.N=C(O)C=O: 73 ± 2
- COC(N)(C#CCO)C1CC1 → CO.N=C(C#CCO)C1CC1: 217 ± 3
- CON(C)CCCS → C/N=C/CCS.CO: 236 ± 2
- CCC(=O)CCC(=O)OC → CC1C(=O)CCC1=O.CO: 350 ± 2
- COC(=N)/C=C(/C)N → C/C(N)=C/C#N.CO: 261 ± 2
- COC(=O)CCC(=O)CO → CO.O=C=CCC(=O)CO: 329 ± 2
- C=C(C)P(C)/C=C(/S)OC → C=C(C)P(C)C=C=S.CO: 149 ± 3
- CO[C@H](C)[C@@H](C)C=N → C=CC(C)C=N.CO: 293 ± 2